Loss of methylamine, calculated (electronic energies, gas phase; products apart; closed-shell steps only; ±0.6 kcal/mol)

barrier, reaction energy in kcal/mol
CNC/C(CO)=C(\C)Br | C=C(Br)C(=C)CO.CN | 48.8 | 19.3
C/C=C/C(CCl)NC | C=C/C=C\CCl.CN | 81.6 | 20.3
C=CC(N)(O)NC | C=CC(N)=O.CN | 35.6 | -2.4
C=C1C[C@H]1[C@H](O)NC | C=C1CC1C=O.CN | 39.0 | 12.2
NCC(O)/C(N)=C(\Cl)SS | CN.N/C(C=O)=C(/Cl)SS | 102.3 | 20.2
CNC(C)(N)CP | C=C(N)CP.CN | 70.5 | 16.9
CNC(C)(N)CP | CC(=N)CP.CN | 54.0 | 13.3
CNC(C)(C)CC#N | C=C(C)CC#N.CN | 69.1 | 21.2
CNC(C)(C)CC#N | CC(C)=CC#N.CN | 55.7 | 16.4
C=CN(NC)C(Cl)CO | C=C=NC(Cl)CO.CN | 78.9 | 6.0